Calculated reactions, lowest barriers found (gas phase, electronic energies; products apart; ±3 kJ/mol)

product, barrier, reaction energy (kJ/mol)

Reactions of CCCN(CN)C(C)=O
C=N.CCC/N=C(\C)O	172	138
C=N.CCC/N=C(/C)O	248	142
C=N.CCCNC(C)=O	293	81
C/C(O)=N/CN.C=CC	309	125
CC1(O)CCCN1CN	361	49
CC(=O)CCCNCN	372	63
CC/C=N\CN.CC=O	376	164
C=NCN.CCC(C)=O	443	141